Calculated reactions, lowest barriers found (gas phase, electronic energies; relative to separate molecules; from a machine-learned potential, ±0.7 kcal/mol)

# FN1CC1.N=CC(=O)SN
1. NS[C@@]([O-])(F)[C@H]1N[N+]12CC2; barrier 37.9 kcal/mol   energy change 10.3 kcal/mol
2. NS/C([O-])=C/[NH2+]C1CN1F; barrier 47.5 kcal/mol   energy change 16.0 kcal/mol  (addition)